Lowest calculated barriers found (gas phase, no zero-point energy; relative to separate molecules)

Reactions of Br.COc1ccccn1

| product | barrier (kcal/mol) | reaction energy (kcal/mol) |
|---|---|---|
| COC1=CC(Br)C=CN1 | 18 ± 1 | 8 ± 1 |
| COC1=NC(Br)C=CC1 | 29 ± 1 | 6 ± 1 |
| COC1=CC(Br)CC=N1 | 36 ± 1 | 15 ± 1 |
| COC1=NCC=CC1Br | 38 ± 1 | 10 ± 1 |
| CO[C@H]1C=C[C@H](Br)C=N1 | 48 ± 1 | 22 ± 1 |
| COC1=CCC(Br)C=N1 | 55 ± 2 | 19 ± 1 |
| CO[C@H]1N=CC=C[C@@H]1Br | 61 ± 1 | 21 ± 1 |